Isomers by computed energy, eV (gas phase, electronic energies; best shapes found; ±0.02 eV)

N#C/C=C1\CCN1  0.00
C=NC(=C)CC#N  0.01
N#CCC1=NCC1  0.12